Calculated relative energies of isomers, eV (electronic energies, gas phase; best shapes found; from a machine-learned potential)

COc1cc(C(N)=O)[nH]n1  0.00
COc1cc(C(N)=O)n[nH]1  0.04 ± 0.03
COc1cc(C(=N)O)n[nH]1  0.61 ± 0.03
COC1C=C(C(N)=O)N=N1  1.51 ± 0.03

O=C(O)c1ccn[nH]1  0.00
O=C(O)c1cc[nH]n1  0.05 ± 0.02
N=C=CC(=N)C(=O)O  1.25 ± 0.02
O=C(O)C1C=CN=N1  1.51 ± 0.02

C=C(C)C(C)=O  0.00
CC1(C)CC1=O  1.13 ± 0.01
C=C1OC1(C)C  1.31 ± 0.01
CC1(C)C=C1O  2.10 ± 0.01

CC1=C2C(C)CCP12  0.00
CC1=C2C(C)P2CC1  0.12 ± 0.02
CC1=C=C(C)PCC1  0.14 ± 0.02
CC=C=C(C)CC=P  0.36 ± 0.02